Calculated reaction path (electronic energies, gas phase; ±3 kJ/mol)

FC1=CC(C(F)F)C1 → C=C(F)/C=C\C(F)F (ring opening)

13
reactant, positions in Å
C 1.202 -0.656 -0.044
C 0.499 -1.196 0.951
C -0.524 -0.115 1.094
C 0.271 0.546 -0.079
F 0.624 -2.315 1.646
C -0.525 0.686 -1.342
F 0.290 1.047 -2.369
F -1.452 1.673 -1.207
H 2.079 -0.923 -0.608
H -1.551 -0.391 0.858
H -0.496 0.444 2.026
H 0.723 1.506 0.168
H -1.042 -0.231 -1.628

13
transition state, 157 kJ/mol above the reactant
C 1.283 -0.486 0.126
C 0.323 -1.159 0.821
C -0.710 -0.271 1.201
C 0.592 0.692 -0.279
F 0.267 -2.470 1.071
C -0.493 0.631 -1.299
F 0.036 0.979 -2.512
F -1.468 1.548 -1.056
H 2.334 -0.702 0.016
H -1.747 -0.590 1.246
H -0.450 0.589 1.796
H 1.077 1.667 -0.264
H -0.944 -0.354 -1.397

13
product, -19 kJ/mol relative to the reactant
C 1.160 -0.296 0.301
C 0.099 -1.127 0.863
C -1.142 -0.783 1.196
C 0.999 0.662 -0.617
F 0.518 -2.390 1.087
C -0.294 0.983 -1.281
F -0.050 1.415 -2.544
F -0.929 2.005 -0.635
H 2.152 -0.506 0.677
H -1.813 -1.513 1.620
H -1.467 0.236 1.078
H 1.845 1.248 -0.949
H -0.982 0.142 -1.330

Bond lengths, start to saddle to product (Å; atoms in order): C3–C4 1.56, 2.19, 3.16


CCC#CC(C)(C)CS → C=S.CCC=C=C(C)C

23
reactant, positions in Å
C 1.458 1.171 -3.014
C 0.011 1.305 -2.541
C -0.206 0.659 -1.246
C -0.343 0.103 -0.183
C -0.501 -0.565 1.118
C -1.995 -0.711 1.434
C 0.152 -1.946 1.076
C 0.122 0.310 2.219
S 1.896 0.637 2.063
H 2.140 1.621 -2.294
H 1.729 0.124 -3.124
H 1.593 1.667 -3.974
H -0.261 2.359 -2.465
H -0.662 0.862 -3.276
H -2.489 -1.300 0.663
H -2.479 0.263 1.484
H -2.123 -1.217 2.392
H 1.215 -1.866 0.860
H 0.029 -2.442 2.041
H -0.317 -2.559 0.307
H 0.011 -0.198 3.178
H -0.411 1.257 2.278
H 1.813 1.248 0.876

23
transition state, 185 kJ/mol above the reactant
C 1.978 1.142 -2.645
C 0.524 1.391 -2.254
C 0.241 0.885 -0.879
C -0.537 0.058 -0.297
C -0.859 -0.695 0.804
C -2.238 -0.567 1.411
C -0.281 -2.098 0.843
C 0.222 0.319 2.166
S 1.639 1.120 1.723
H 2.654 1.614 -1.934
H 2.196 0.076 -2.656
H 2.183 1.546 -3.634
H 0.320 2.463 -2.277
H -0.152 0.916 -2.962
H -2.932 -1.236 0.901
H -2.614 0.450 1.330
H -2.212 -0.854 2.462
H 0.777 -2.084 0.588
H -0.402 -2.527 1.837
H -0.804 -2.743 0.137
H 0.347 -0.617 2.699
H -0.600 0.933 2.520
H 0.931 1.289 -0.008

23
product, +108 kJ/mol relative to the reactant
C 1.767 1.189 -2.742
C 0.393 1.397 -2.112
C 0.401 1.082 -0.641
C -0.275 0.107 -0.087
C -0.952 -0.869 0.469
C -2.341 -0.660 1.010
C -0.378 -2.252 0.612
C 0.763 0.492 2.888
S 2.199 1.189 2.680
H 2.518 1.803 -2.248
H 2.076 0.148 -2.652
H 1.756 1.454 -3.798
H 0.086 2.437 -2.250
H -0.349 0.774 -2.609
H -3.045 -1.341 0.530
H -2.681 0.360 0.850
H -2.369 -0.874 2.081
H 0.641 -2.301 0.239
H -0.383 -2.557 1.661
H -0.986 -2.977 0.068
H 0.667 -0.573 3.077
H -0.161 1.059 2.851
H 1.034 1.696 -0.005

Bond lengths, start to saddle to product (Å; atoms in order): C5–C8 1.54, 2.01, 3.26; S9–H23 1.34, 1.88, 2.97; C3–H23 2.99, 1.18, 1.09